Easiest reactions found, calculated (gas phase, no zero-point energy; reactants and products apart; from a machine-learned potential)

reaction, barrier, reaction energy (kcal/mol)
CC[C@@H](S)[C@@H](S)OC=O>>CCC(S)C=S.O=CO,27.0 ± 0.6,13.7 ± 0.6
CC[C@@H](S)[C@@H](S)OC=O>>CC[C@H]1S[C@H](O)O[C@@H]1S,48.2 ± 0.6,2.5 ± 0.6
CC[C@@H](S)[C@@H](S)OC=O>>CC/C(S)=C\S.O=CO,48.8 ± 0.6,13.6 ± 0.6
C=CC1=CC(C)N1>>C=CC(=N)/C=C/C,28.6 ± 0.5,-15.8 ± 0.5
C=CC1=CC(C)N1>>C/C=C1/C=C(C)N1,76.0 ± 0.5,-0.8 ± 0.5
C=CC1=CC(C)N1>>C.C=CC1=NC=C1,87.5 ± 2.1,46.0 ± 0.5
C=C(OC)SC.CN/N=C\C#N>>C/N=N\[C@@H](C#N)[C@@](C)(OC)SC,36.3 ± 0.9,-10.6 ± 0.8
N#CC1=CC(P)C1>>C=C(C#N)/C=C/P,33.4 ± 0.5,-9.7 ± 0.5
N#CC1=CC(P)C1>>C=C(C#N)/C=C\P,35.6 ± 0.5,-6.5 ± 0.5
C=C1B[C@@]2(C)CC[C@@H]12>>BC(=C)C1CC=C1C,20.1 ± 0.6,-0.5 ± 0.6
C=C1B[C@@]2(C)CC[C@@H]12>>BC(=C)C1CCC1=C,26.8 ± 0.6,0.0 ± 0.6
CCC/C(OC)=C(\O)OC>>CCCC(=C=O)OC.CO,44.0 ± 0.4,20.7 ± 0.4
CCC/C(OC)=C(\O)OC>>C=C(OC)C(=O)OC.CC,59.4 ± 0.4,-9.7 ± 0.4
BrC12C[BH2-][S+]1N2.C[C@@H]1C[Si@H]1S>>CC1C[NH+](C2(Br)C[BH2-]S2)[SiH]1S,5.6 ± 0.8,-59.3 ± 0.8
CB(SC#N)C(O)O>>CB(N=C=S)C(O)O,22.3 ± 0.6,-13.6 ± 0.6
CB(SC#N)C(O)O>>CB(C=O)SC#N.O,47.8 ± 0.6,13.4 ± 0.6
CB(SC#N)C(O)O>>C#N.CB([S-])C(O)=[OH+],53.5 ± 0.6,27.0 ± 0.6